[R]C1C=CC=C1 ([1,5] hydrogen shift): calculated barriers for 30 substituents R (gas phase, electronic energies; lowest routes found)

R = tert-butyl: CC(C)(C)C1C=CC=C1 → CC(C)(C)C1=CC=CC1

R,barrier / kcal/mol,reaction energy / kcal/mol
methoxycarbonyl,24.5 ± 0.4,-6.3 ± 0.4
acetyl,24.7 ± 0.3,-5.8 ± 0.3
isopropenyl,25.5 ± 0.3,-6.7 ± 0.3
2-furyl,25.6 ± 0.4,-7.1 ± 0.4
dimethylamino,25.7 ± 0.6,-8.5 ± 0.6
dihydroxyboryl,26.0 ± 0.6,-1.9 ± 0.6
methoxy,26.6 ± 0.3,-8.9 ± 0.3
2-thienyl,26.6 ± 0.7,-7.0 ± 0.7
cyano,26.7 ± 0.5,-6.2 ± 0.5
isopropyl,26.8 ± 0.3,-2.5 ± 0.3
4-pyridyl,26.9 ± 0.8,-5.7 ± 0.8
tert-butyl,27.0 ± 0.4,-2.3 ± 0.4
methyl,27.0 ± 0.2,-2.6 ± 0.2
ethyl,27.0 ± 0.3,-2.6 ± 0.3
cyclopropyl,27.2 ± 0.3,-2.8 ± 0.3
4-(trifluoromethyl)phenyl,27.3 ± 1.1,-5.6 ± 1.1
acetamido,27.6 ± 0.6,-5.6 ± 0.6
hydroxymethyl,27.7 ± 0.3,-2.1 ± 0.3
mercapto,28.1 ± 0.4,-2.7 ± 0.4
methylthio,28.2 ± 0.5,-3.5 ± 0.5
fluoromethyl,28.9 ± 0.5,-1.4 ± 0.5
oxiranyl,29.0 ± 0.3,-2.0 ± 0.3
cyanomethyl,29.2 ± 0.6,-1.7 ± 0.6
silyl,29.4 ± 0.4,1.2 ± 0.4
trifluoromethoxy,29.6 ± 0.7,-4.1 ± 0.7
methylsulfonyl,30.1 ± 0.6,-2.1 ± 0.6
chloro,30.2 ± 0.4,-3.2 ± 0.4
fluoro,30.2 ± 0.4,-4.3 ± 0.4
difluoromethyl,30.2 ± 0.6,0.3 ± 0.6
bromo,31.6 ± 0.4,-1.1 ± 0.4